Calculated reactions, lowest barriers found (gas phase, no zero-point energy; reactants and products apart; closed-shell steps only; from a machine-learned potential)

O=C(O)CCSCC(=O)O
  OC1=CSCCC(O)(O)O1   energy change +133 ± 3 kJ/mol, barrier 203 ± 3 kJ/mol
  O=C(O)CCSC=C(O)O   energy change +71 ± 3 kJ/mol, barrier 313 ± 3 kJ/mol  ([1,3] hydrogen shift)
  CCSCC(=O)O.O=C=O   energy change -16 ± 3 kJ/mol, barrier 326 ± 3 kJ/mol  (loss of carbon dioxide)
  O=C(O)CSCC=C(O)O   energy change +93 ± 3 kJ/mol, barrier 333 ± 3 kJ/mol  ([1,3] hydrogen shift)
  O.O=C=CSCCC(=O)O   energy change +147 ± 3 kJ/mol, barrier 340 ± 3 kJ/mol  (loss of water)
  O.O=C=CCSCC(=O)O   energy change +165 ± 3 kJ/mol, barrier 342 ± 3 kJ/mol  (loss of water)

---

S=NC#CC1CO1
  C#CC#[N+][S-].C=O   energy change -60 ± 9 kJ/mol, barrier 90 ± 9 kJ/mol  (retro-[2+1] cycloaddition)
  C1=C=NSOCC=1   energy change -42 ± 9 kJ/mol, barrier 182 ± 9 kJ/mol  ([1,5] shift of a group)
  SN=C=C=C1CO1   energy change -33 ± 9 kJ/mol, barrier 195 ± 9 kJ/mol  ([1,5] hydrogen shift)
  N#CC(=S)C1CO1   energy change -246 ± 9 kJ/mol, barrier 222 ± 9 kJ/mol  ([1,3] shift of a group)
  C1=C=NSCOC=1   energy change -85 ± 9 kJ/mol, barrier 239 ± 9 kJ/mol  ([1,5] shift of a group)

---

C/C=C\C1NN1.C[Si](C)(N)S
  CC(CC1NN1)S[Si](C)(C)N   energy change -89 ± 3 kJ/mol, barrier 202 ± 3 kJ/mol  (addition)
  CC(CC1NN1)N[Si](C)(C)S   energy change -64 ± 3 kJ/mol, barrier 250 ± 3 kJ/mol  (addition)

---

CC1=C2SNC2=CO1.NC/C=C/NO
  CC12OC(C(CN)C1NO)C13N[S+]1[C-]23   energy change -105 ± 4 kJ/mol, barrier 90 ± 4 kJ/mol
  CC1=C2SNC2(NC/C=C/NO)CO1   energy change -53 ± 4 kJ/mol, barrier 217 ± 4 kJ/mol  (addition)

---

COC1CCONC1
  COC1CC[NH+]([O-])C1   energy change +61 ± 2 kJ/mol, barrier 250 ± 9 kJ/mol  ([1,2] shift of a group)
  COC(CN)CC=O   energy change -134 ± 2 kJ/mol, barrier 255 ± 9 kJ/mol
  C=CC(C[NH2+][O-])OC   energy change +133 ± 2 kJ/mol, barrier 264 ± 2 kJ/mol
  C=N.COC1CCO1   energy change +19 ± 2 kJ/mol, barrier 312 ± 9 kJ/mol
  C=CC(CNO)OC   energy change +44 ± 2 kJ/mol, barrier 333 ± 2 kJ/mol

---

C=C(C)SNS.NC1=C[C@@H]2O[C@H]12
  C=C(C[C@]1(N)C[C@@H]2O[C@@H]21)SNS   energy change -144 ± 4 kJ/mol, barrier 163 ± 4 kJ/mol  (addition)

---

C1=CC1Cc1ccccc1
  C1=C[C@@H]2C3=C[C@H]1[C@H]1[C@@H](C3)[C@H]12   energy change +95 ± 2 kJ/mol, barrier 191 ± 2 kJ/mol
  C=C1C=CC=CC1C1C=C1   energy change +127 ± 2 kJ/mol, barrier 211 ± 2 kJ/mol  ([3,3] sigmatropic shift)

---

C=CCC[C@@](C)(N)[C@H](C)OC
  CO[C@@H](C)[C@@]1(C)CC[C@@H](C)N1   energy change -62 ± 3 kJ/mol, barrier 229 ± 3 kJ/mol
  C=CCCC(C)(N)C=C.CO   energy change +78 ± 3 kJ/mol, barrier 298 ± 3 kJ/mol  (loss of methanol)
  C.C=CCCC(=N)C(C)OC   energy change +66 ± 3 kJ/mol, barrier 359 ± 9 kJ/mol  (loss of methane)